Calculated relative energies of isomers, kcal/mol (gas phase, no zero-point energy; best shapes found; from a machine-learned potential, ±0.7 kcal/mol)

| isomer | energy |
|---|---|
| C=C(/C=C/CC)S(C)(=O)=O | 0 |
| C/C(=C\C1CC1)S(C)(=O)=O | 5 |
| C=S(=O)(O)/C(C)=C/C1CC1 | 52 |
| CC(C=C1CC1)=S(C)(=O)O | 62 |
| CS(=O)(O)=C1CC1C1CC1 | 68 |